Substituent effects on [R]C(O)(CC(F)F)OC (loss of methanol), calculated (electronic energies, gas phase; products apart; lowest routes found; ±0.7 kcal/mol)

R = isopropenyl: C=C(C)C(O)(CC(F)F)OC → C=C(C)C(=O)CC(F)F.CO

| R | barrier (kcal/mol) | reaction energy (kcal/mol) |
|---|---|---|
| ethynyl | 42.7 | +10.0 |
| fluoro | 43.2 | +9.4 |
| propynyl | 43.6 | +8.9 |
| isopropenyl | 45.8 | +7.6 |
| H | 47.4 | +17.4 |
| 4-pyridyl | 48.7 | +13.2 |